[1,4] hydrogen shift, calculated (electronic energies, gas phase; closed-shell steps only)

barrier, reaction energy in kJ/mol
C=C(SN)C(C)(Cl)Br>>CC(=S=N)C(C)(Cl)Br  199 ± 2  +57 ± 2
NN/C(=C/F)C1=CCN1>>N[N-]/C(=C/F)C1=[NH+]CC1  230 ± 3  +86 ± 9
O=[N+]([O-])c1cnc[nH]1>>[O-]N(O)C1=C=[N+]=CN1  282 ± 2  +279 ± 2
CN/C(=C\N)C(C)=O>>C[NH2+]/C(C=N)=C(/C)[O-]  89 ± 2  +59 ± 2
C=CC(=C)SCC>>C=C[C-](C)/[S+]=C/C  298 ± 9  +129 ± 2
NC(=O)c1cnc[nH]1>>N=C([O-])C1=[NH+]C=NC1  300 ± 3  +220 ± 2
CC1=C(Br)C(=N)P(N(C)N)C1>>CC1=C(Br)C(N)=P(N(C)N)=C1  374 ± 4  -9 ± 3
CPC=C=CN(C)S>>CP/C=C/C=[N+](/C)[S-]  82 ± 2  -79 ± 2
NN/C(=C/F)C1=CCN1>>N=[NH+][C-](CF)C1=CCN1  156 ± 3  +22 ± 3
N#CC1=CCC(=S)C1>>[NH+]#CC1=CCC([S-])=C1  366 ± 3  +250 ± 9
C/C=C(C)\N=C/Br>>C=C[C-](C)/[NH+]=C\Br  211 ± 2  +149 ± 2
O=[N+]([O-])c1cnc[nH]1>>[O-]/[N+](O)=C1\C=NC=N1  114 ± 2  +76 ± 2